Isomers by computed energy, kcal/mol (gas phase, electronic energies; best shapes found; ±0.5 kcal/mol)

| isomer | energy |
|---|---|
| C=C1COC(N)C1 | 0.0 |
| CC(C=O)/C=C/N | 0.7 |
| C/C(=C\C=N)CO | 6.2 |
| C=C(/C=C/N)CO | 7.3 |
| NC1C=C(CO)C1 | 22.0 |
| C/C(=C\[C]N)CO | 39.0 |
| C=C(/[C-]=C/[NH3+])CO | 74.8 |

| isomer | energy |
|---|---|
| CN/C(NO)=C(/C)C=O | 0.0 |
| C/N=C(NO)/C(C)=C\O | 1.0 |
| CO/C=C(/C)C(=N)NO | 8.1 |

| isomer | energy |
|---|---|
| ClC1CCNCN1 | 0.0 |
| NCC/C=N/CCl | 9.7 |
| C=NC(Cl)CCN | 11.6 |
| C=NC(CN)CCl | 13.4 |

| isomer | energy |
|---|---|
| CCN(S)NC1=NC/1=C(\C)F | 0.0 |
| CCN1NC2=C(N2)C(F)CS1 | 11.8 |
| C=C(F)C1=C(NN(S)CC)N1 | 27.4 |

| isomer | energy |
|---|---|
| CC([NH3+])ON=O | 0.0 |
| CC([NH3+])[N+](=O)[O-] | 10.8 |
| CC(N)[N+](=O)O | 17.8 |
| C/C([NH3+])=[N+](/[O-])O | 19.4 |

| isomer | energy |
|---|---|
| CCC(=O)NCS | 0.0 |
| CCC(=N)OCS | 15.6 |
| CCC(=[NH2+])OC[S-] | 31.1 |

| isomer | energy |
|---|---|
| C=C=C/C(=N/N)O[SiH2]CN | 0.0 |
| NC[SiH2]CC(=O)C=C=NN | 14.1 |
| NC[SiH2]CC1=C/C(=N/N)O1 | 26.1 |
| NC[Si@@H]1C[C@]12C=C(NN)O2 | 53.5 |

| isomer | energy |
|---|---|
| NC(S)CCO | 0.0 |
| NC(CO)CS | 0.1 |
| [NH3+]C([S-])CCO | 18.0 |

| isomer | energy |
|---|---|
| CC1(C)BCCC1 | 0.0 |
| CBCC=C(C)C | 7.9 |
| C=CC(C)(C)BC | 13.3 |
| CB1C(C)C1(C)C | 23.0 |

| isomer | energy |
|---|---|
| ClCc1ccccc1 | 0.0 |
| C=C1C=CC(Cl)C=C1 | 26.0 |
| ClC=C1C=CCC=C1 | 26.2 |
| C=C1C=CC=CC1Cl | 29.6 |
| ClC[C@]12[C@@H]3[C@H]1C=C[C@@H]32 | 72.6 |
| ClCC1=C[C@@H]2[C@@H]3[C@H]1[C@H]23 | 72.8 |
| ClC[C@@]12C=C[C@H]3[C@@H]1[C@H]32 | 73.7 |